Lowest calculated barriers found (gas phase, electronic energies; products apart; closed-shell steps only; from a machine-learned potential)

CS(=O)(=O)C(=O)CC(=O)S(C)(=O)=O
* CS(=O)(=O)C(=O)C=C=O.CS(=O)O, Ea = 39.0 ± 0.9 kcal/mol, reaction energy 18.7 ± 0.9 kcal/mol
* CS(=O)(=O)C(=O)/C=C(/O)S(C)(=O)=O, Ea = 63.0 ± 1.0 kcal/mol, reaction energy 7.1 ± 0.9 kcal/mol  ([1,3] hydrogen shift)
* C=S(=O)(O)C(=O)CC(=O)S(C)(=O)=O, Ea = 66.9 ± 0.9 kcal/mol, reaction energy 45.2 ± 0.9 kcal/mol  ([1,3] hydrogen shift)

* * *

CN/C=C(\CN)N(C)N
* CN[C]C(CN)N(C)N, Ea = 64.0 ± 0.6 kcal/mol, reaction energy 28.6 ± 0.6 kcal/mol  ([1,2] hydrogen shift)
* C/N=C/C(CN)N(C)N, Ea = 64.3 ± 0.7 kcal/mol, reaction energy -3.8 ± 0.6 kcal/mol  ([1,3] hydrogen shift)
* CNCC1(N(C)N)CN1, Ea = 69.2 ± 0.6 kcal/mol, reaction energy 11.8 ± 0.6 kcal/mol
* CN(N)C1(CN)CN1C, Ea = 73.1 ± 0.7 kcal/mol, reaction energy 11.7 ± 0.6 kcal/mol
* C=[NH+][CH-]C(CN)N(C)N, Ea = 92.4 ± 2.1 kcal/mol, reaction energy 29.0 ± 0.6 kcal/mol  ([1,4] hydrogen shift)